Dissociation, calculated (gas phase, no zero-point energy; closed-shell steps only; from a machine-learned potential)

barrier in kcal/mol
CC#CC(C)SOO | CC#CC(C)[S+]=O.[OH-] | 9 ± 2
C[Br+]CO | C=[OH+].CBr | 10 ± 1
C=CC1=CCCNC1(C)Cl | C=CC1=CCC[NH+]=C1C.[Cl-] | 15 ± 1
CN[C@@]1(C)SCN[C@H]1SCO | CNC1(C)C=[NH+]CS1.OC[S-] | 42 ± 1
C#CN=C=CC#COC | C#C[C]OC.[C-]#[N+]C#C | 68 ± 1